Calculated reactions, lowest barriers found (electronic energies, gas phase; reactants and products apart; from a machine-learned potential)

reaction, barrier, reaction energy (kJ/mol)
CC(N)C(=N)N=N -> CC(N)[C]N.N#N | 105 ± 2 | -76 ± 2
CC(N)C(=N)N=N -> CC1N[NH2+][N-]C1=N | 208 ± 2 | 114 ± 2
CC(N)C(=N)N=N -> CC(N)C#N.N=N | 361 ± 2 | 32 ± 2
CC(N)C(=N)N=N -> CCN.N#CN=N | 439 ± 2 | 100 ± 2
CC#CC1CS1.ClC1NC=CO1 -> C=C=C([C@H]1CN[C@H](Cl)O1)[C@@H]1CS1 | 150 ± 4 | -100 ± 4
CCC(BN)N1CN1 -> CC/C=N/CNBN | 85 ± 2 | -234 ± 2
CCC(BN)N1CN1 -> [CH2-]/[NH+]=N/C(BN)CC | 194 ± 2 | 27 ± 2
C1=C2CC2PN1.NC=C=C=O -> N=CC(=C=O)[C@H]1NP[C@H]2C[C@H]21 | 49 ± 3 | -252 ± 3
C1=C2CC2PN1.NC=C=C=O -> N[C@H](C=C=O)[C@H]1NP[C@H]2C=C12 | 163 ± 4 | -58 ± 3
C=C(C)/C(CN)=N/C=N\CN -> C=C(C)C(CN)/N=C\N=C\N | 131 ± 3 | -40 ± 3
NCC1=C(CO)CC1O -> C=C(CO)/C(=C/O)CN | 151 ± 3 | -30 ± 3
NCC1=C(CO)CC1O -> C=C(CO)/C(=C\O)CN | 199 ± 3 | -24 ± 3
NCC1=C(CO)CC1O -> [NH3+]C/[C-]=C(\CO)CC=O | 281 ± 3 | 240 ± 3
NCC1=C(CO)CC1O -> C/C(CO)=C(\C=O)CN | 323 ± 3 | -71 ± 3
NCC1=C(CO)CC1O -> NC/C=C(\CO)CC=O | 335 ± 3 | -33 ± 3
NCC1=C(CO)CC1O -> C=O.NCC1=CCC1O | 364 ± 9 | 102 ± 3